Computed reactions, easiest found (gas phase, electronic energies; products apart; closed-shell steps only)

Reactant: [BH3-][N+]#C/C=C/CCl
Product: BN=C=CCCCl
Barrier: 1.96 ± 0.02 eV
Reaction energy: -0.70 ± 0.02 eV

Reactant: C/C=C1/C=C(OC)SCC1
Product: C=C.CC=C=CC(=S)OC
Barrier: 2.88 ± 0.03 eV
Reaction energy: +1.97 ± 0.03 eV

Reactant: C/C=C1/C=C(OC)SCC1
Product: C=CC1=CC(OC)SCC1
Barrier: 4.02 ± 0.03 eV
Reaction energy: +0.22 ± 0.03 eV

Reactant: CCC(O)(OC)SC
Product: CCC(=O)OC.CS
Barrier: 1.45 ± 0.02 eV
Reaction energy: -0.23 ± 0.02 eV

Reactant: CCC(O)(OC)SC
Product: CCC(=O)SC.CO
Barrier: 1.67 ± 0.02 eV
Reaction energy: +0.03 ± 0.02 eV

Reactant: CCC(O)(OC)SC
Product: C/C=C(\OC)SC.O
Barrier: 2.71 ± 0.02 eV
Reaction energy: +0.76 ± 0.02 eV

Reactant: CCC(O)(OC)SC
Product: CC.COC(=O)SC
Barrier: 3.56 ± 0.02 eV
Reaction energy: -0.30 ± 0.02 eV

Reactant: CCC(O)(OC)SC
Product: COC(C)(O)CSC
Barrier: 4.00 ± 0.02 eV
Reaction energy: -0.19 ± 0.02 eV

Reactant: C[C@@H](N)C[C@@H]1CCOB(N)O1
Product: C/C=C/C1CCOB(N)O1.N
Barrier: 3.10 ± 0.03 eV
Reaction energy: +0.70 ± 0.03 eV

Reactant: C[C@@H](N)C[C@@H]1CCOB(N)O1
Product: C.N=CCC1CCOB(N)O1
Barrier: 3.87 ± 0.09 eV
Reaction energy: +0.76 ± 0.03 eV

Reactant: C[C@@H](N)C[C@@H]1CCOB(N)O1
Product: C=CN.CC1CCOB(N)O1
Barrier: 4.46 ± 0.03 eV
Reaction energy: +0.91 ± 0.03 eV

Reactant: C[C@@H](N)C[C@@H]1CCOB(N)O1
Product: CC1CCOB(N)O1.CC=N
Barrier: 4.47 ± 0.03 eV
Reaction energy: +0.78 ± 0.03 eV

Reactant: C/N=C/NCOCCN
Product: C=N/C=N/C.NCCO
Barrier: 2.52 ± 0.03 eV
Reaction energy: +0.93 ± 0.03 eV

Reactant: C/N=C/NCOCCN
Product: C=COCN/C=N/C.N
Barrier: 3.21 ± 0.03 eV
Reaction energy: +0.70 ± 0.03 eV

Reactant: C/N=C/NCOCCN
Product: C/N=C/NCCN.C=O
Barrier: 3.40 ± 0.03 eV
Reaction energy: +0.59 ± 0.03 eV

Reactant: C/N=C/NCOCCN
Product: NCCOCN.[C-]#[N+]C
Barrier: 3.90 ± 0.03 eV
Reaction energy: +1.08 ± 0.03 eV

Reactant: O=C1C(=O)N2CC12
Product: O=C=CCN=C=O
Barrier: 1.20 ± 0.09 eV
Reaction energy: -1.30 ± 0.02 eV

Reactant: O=C1C(=O)N2CC12
Product: C=CN=C=O.[C-]#[O+]
Barrier: 1.86 ± 0.02 eV
Reaction energy: -1.43 ± 0.02 eV

Reactant: O=C1C(=O)N2CC12
Product: O=CC(=O)C1C=N1
Barrier: 2.33 ± 0.02 eV
Reaction energy: +0.42 ± 0.02 eV